Easiest reactions found, calculated (gas phase, electronic energies; relative to the pair in contact; products in contact; machine-learned potential, ±0.5 kcal/mol)

Reactions of C[O-].O=C/C=C/c1ccco1
1. COC(/C=C/[O-])c1ccco1; Ea = 6 kcal/mol; ΔE = -12 kcal/mol
2. COC(/C=C\[O-])c1ccco1; Ea = 13 kcal/mol; ΔE = -13 kcal/mol

Reactions of C=CC/C=C/C=O.C[O-]
1. C=C/C=C\C=C\[O-].CO; Ea = 0 kcal/mol; ΔE = -29 kcal/mol

Reactions of C=CC=O.C[O-]
1. C=C=C[O-].CO; Ea = 7 kcal/mol; ΔE = 4 kcal/mol

Reactions of C[O-].O=C/C=C/Oc1ccccc1
1. COC([O-])/C=C/Oc1ccccc1; Ea = 11 kcal/mol; ΔE = 0 kcal/mol
2. COc1ccccc1.O=C/C=C/[O-]; Ea = 14 kcal/mol; ΔE = -34 kcal/mol
3. CO.O=[C-]/C=C/Oc1ccccc1; Ea = 20 kcal/mol; ΔE = 20 kcal/mol
4. COC1C=C[CH-]C(O/C=C/C=O)=C1; Ea = 21 kcal/mol; ΔE = 13 kcal/mol

Reactions of C[O-].O=C/C=C/c1ccc(F)cc1
1. CO.O=C/C=[C-]/c1ccc(F)cc1; Ea = 5 kcal/mol; ΔE = 2 kcal/mol

Reactions of C[O-].O=C/C=C/CF
1. CO.O=[C-]/C=C/CF; Ea = 10 kcal/mol; ΔE = 8 kcal/mol

Reactions of C[O-].O=C/C=C/C1CC1
1. CO.[O-]/C=C/C=C1CC1; Ea = 7 kcal/mol; ΔE = 6 kcal/mol
2. COCC/C=C\C=C/[O-]; Ea = 16 kcal/mol; ΔE = -33 kcal/mol
3. COCC/C=C\C=C\[O-]; Ea = 33 kcal/mol; ΔE = -34 kcal/mol

Reactions of C[O-].O=C/C=C/F
1. CO.O=C/C=[C-]/F; Ea = 1 kcal/mol; ΔE = -3 kcal/mol
2. COC(F)/C=C/[O-]; Ea = 8 kcal/mol; ΔE = -25 kcal/mol
3. C=O.[O-]/C=C\CF; Ea = 22 kcal/mol; ΔE = -17 kcal/mol